Calculated reactions, lowest barriers found (gas phase, no zero-point energy; relative to separate molecules; products apart, ions in contact; closed-shell steps only)

reaction, barrier, reaction energy (kJ/mol)
COC1=C(O)N=C=C1 -> CO/C([C]O)=C/C#N | 69 ± 9 | -58 ± 9
COC1=C(O)N=C=C1 -> OC1=NC=CC12CO2 | 275 ± 9 | -232 ± 9
COC1=C(O)N=C=C1 -> COC1=CC=NC1=O | 318 ± 9 | -273 ± 9
C[C@]12OC(O)=C(O)N1[C@H]2O -> C[C@@]1(C=O)N=C(O)[C@@H](O)O1 | 76 ± 3 | -165 ± 3
C[C@]12OC(O)=C(O)N1[C@H]2O -> CC(=C/O)/N=C(/O)C(=O)O | 88 ± 9 | -176 ± 3
CC1[SiH2]CSCC1=O -> C=C(O)C(C)[SiH2]C=S | 229 ± 2 | 139 ± 2
CC1[SiH2]CSCC1=O -> CC1[SiH2]CSC=C1O | 277 ± 2 | 55 ± 2
CC1[SiH2]CSCC1=O -> C[C@H]1C(=O)CS[Si@@H]1C | 297 ± 2 | -101 ± 2
CC1[SiH2]CSCC1=O -> C/C=[SiH]/CSCC=O | 298 ± 2 | 198 ± 2
C=C=C(C)C(C)C -> C=CC.CC#CC | 245 ± 1 | 94 ± 1
C/C=C/N=C=C(C)F -> C/C(F)=C1/N=CC1C | 144 ± 2 | -28 ± 2
C/C=C/N=C=C(C)F -> C#CC.CC(F)C#N | 214 ± 2 | 17 ± 2
C/C=C/N=C=C(C)F -> C=C/C=N\C=C(\C)F | 269 ± 9 | -60 ± 2
C/C=C/N=C=C(C)F -> CC#C/N=C\C(C)F | 298 ± 2 | 2 ± 2
C/C=C/N=C=C(C)F -> C=C=C=N/C=C/C.F | 307 ± 3 | 78 ± 2
C=NCCN=C=C(Cl)OCN -> C=N.C=NCC/N=C\C(=O)Cl | 120 ± 3 | -42 ± 3
C=NCCN=C=C(Cl)OCN -> C=NC1CN1/C=C(\Cl)OCN | 216 ± 9 | -3 ± 3
C=NCCN=C=C(Cl)OCN -> C=NCC/N=C1\NCOC1Cl | 248 ± 3 | -162 ± 3
C/C=C(\C)ONCC -> CC=N.CCC(C)=O | 111 ± 3 | -146 ± 2
C/C=C(\C)ONCC -> CCNC(C)C(C)=O | 131 ± 9 | -196 ± 2
C/C=C(\C)ONCC -> C/C=C(\C)[O-].CC=[NH2+] | 286 ± 2 | 88 ± 9
C/C=C(\C)ONCC -> C/C=C(\C)OCNC | 342 ± 2 | -117 ± 2
C[C-]1[S+]2OC12C.FOC1COC1 -> C/C(=[O+]/[S-])[C@]1(C)C[C@@H](OF)CO1 | 278 ± 4 | -117 ± 4